Substituent effects on [R]c1ccco1 with methaniminium (hydrogen transfer between molecules), calculated (gas phase, no zero-point energy; relative to the pair in contact; lowest routes found; ±0.03 eV)

R = hydroxy: C=[NH2+].Oc1ccco1 → C=N.[OH+]=C1C=CCO1

barrier, eV
C=[NH2+].Oc1ccco1 → C=N.[OH+]=C1C=CCO1: 0.43
C=[NH2+].CSc1ccco1 → C/[S+]=C1/C=CCO1.C=N: 0.63
C=[NH2+].Fc1ccco1 → C=N.FC1=[O+]CC=C1: 0.65
C=[NH2+].CC(C)(C)c1ccco1 → C=N.CC(C)(C)C1=[O+]CC=C1: 0.66
C=[NH2+].ClCc1ccco1 → C=N.ClCC1=[O+]CC=C1: 0.75
C=[NH2+].c1ccoc1 → C1=CC[O+]=C1.C=N: 0.85
C=CCc1ccco1.C=[NH2+] → C=CCC1=[O+]CC=C1.C=N: 0.87